Calculated relative energies of isomers, kJ/mol (electronic energies, gas phase; best shapes found; machine-learned potential, ±2 kJ/mol)

isomer,energy
C=C(C)C(C)C#COS,0
C=C(C)C(C)C=C=[O+][S-],49
C[C@H]1C2=C(OS)C[C@@]21C,87
C[C@H]1C2=C(OS)C[C@]21C,90

isomer,energy
N#C[C@]12CCC[C@H](CO1)O2,0
COC1(C#N)CCC=CO1,59
CO/C(C#N)=C/CCC=O,82
COC1=C=NC(C=O)CC1,258
C=C/C=C\OC(=C=N)OC,297

isomer,energy
CC=C=C=NC(=O)F,0
O=C(F)N=C=C1CC1,23
C=CC#C/N=C(/O)F,25
O=C(F)N[C]C1=CC1,199

isomer,energy
N#C/C(O)=C1/CN1,0
N=CC(=O)C1=NC1,24
N=C=C(O)C1=NC1,84
OC1(C2=NC2)C=N1,128

isomer,energy
C[C@H]1CS[C@](C)(F)O1,0
C[C@H]1CS[C@@](C)(F)O1,6
C[C@H]1CSC[C@@H](F)O1,23
C[C@]1(F)C[C@@H](CS)O1,74
C=C(F)OC(C)CS,110

isomer,energy
C=C=CNCC(=O)C(O)Br,0
C=C1CNC1/C(O)=C(/O)Br,27
C=C=CN/C=C(/O)C(O)Br,45